Computed activation energies (gas phase, no zero-point energy; relative to separate molecules; machine-learned potential, ±0.6 kcal/mol)

C[NH:3]C.Cl/C=C\[CH:1]=[O:2]>>C[N:3](C)[CH:1](/C=C\Cl)[OH:2]
broken N3-H4; formed C1-N3, O2-H4
barrier 21.7 kcal/mol

C[NH:3]C.O=C/[CH:2]=[CH:1]\Cl>>C[N:3](C)[CH:1](Cl)[CH2:2]C=O
broken N3-H4; formed C1-N3, C2-H4
barrier 32.4 kcal/mol

C[NH:3]C.O=[CH:2]/[CH:1]=C\Cl>>C[N:3](C)[CH:2]=O.ClC=[CH2:1]
broken C1-C2, N3-H4; formed C1-H4, C2-N3
barrier 48.0 kcal/mol